Isomers by computed energy, kcal/mol (gas phase, no zero-point energy; best shapes found; ±0.6 kcal/mol)

OPC/C(Cl)=C1\BCCC1  0
OPCC#CCCCBCl  4
B/C(CC=C)=C(/Cl)CPO  27

N/C=C\C(=C=NN)CO  0
NNC1=C2COC2CN1  15
NCC1OCC1=C=NN  20

C=C[Si](C)(O)Cl  0
C[C@H]1O[Si@@]1(C)Cl  31
CC(=O)[SiH](C)Cl  37
C=[Si](Cl)C(C)O  74

C[C@H]1C(=O)[C@@H]2N[C@H]1O[C@H]2C  0
C[C@H]1OC2=CN[C@@H](O1)[C@H]2C  63
C[C@@H]1O[C@H]2[C@@H](C)[C@@]3(CN23)O1  75

NCC1=CCCCCO1  0
NCC#CCCCCO  24
OCCCC/C=C1\CN1  35
[NH3+]CC#C[CH-]CCCO  75

CC/C(C)=C(\C=N)CNC  0
C/N=C/C(CNC)=C(C)C  6
C=C(C)/C(=C\NC)CNC  8